Easiest reactions found, calculated (gas phase, no zero-point energy; reactants and products apart; closed-shell steps only)

reaction, barrier, reaction energy (kcal/mol)
C[C@H](F)[C@H]1CS1.NC1CBCS1 >> C[C@@H](S[C@@H]1BC[C@H](N)S1)[C@H](C)F  64.4 ± 2.2  -19.1 ± 0.8
N[C@H]1C[C@H](PF)C(=O)O1 >> N=CCC(PF)C(=O)O  42.7 ± 0.6  +9.8 ± 0.6
N[C@H]1C[C@H](PF)C(=O)O1 >> N[C@H]1C[C@@H]2P(F)[C@]2(O)O1  50.1 ± 0.7  +28.0 ± 0.6
N[C@H]1C[C@H](PF)C(=O)O1 >> NC1CC(PF)=C(O)O1  67.6 ± 0.6  +18.5 ± 0.6
C#C/N=C(/F)CC >> C=C=N/C(F)=C/C  51.6 ± 0.5  -4.5 ± 0.5
C#C/N=C(/F)CC >> C=C=NC1(F)CC1  65.7 ± 2.1  +6.2 ± 0.5
C#C/N=C(/F)CC >> C#CN1[C@@H](C)[C@H]1F  75.3 ± 2.1  +25.2 ± 0.5
C#C/N=C(/F)CC >> C=C(F)N=C=CC  82.8 ± 2.1  -2.6 ± 0.5
C#C/N=C(/F)CC >> FC1CCC=C=N1  88.2 ± 2.1  +7.7 ± 0.5
C=N[C@H]1OC[C@@]1(C)CN >> C[C@]12CNCN[C@H]1OC2  48.3 ± 0.6  -10.9 ± 0.6
C=N[C@H]1OC[C@@]1(C)CN >> C=N/C=C(/C)CN.C=O  55.0 ± 0.6  +14.2 ± 0.6
C=N[C@H]1OC[C@@]1(C)CN >> C=C(C)CN.C=NC=O  61.9 ± 0.6  +5.8 ± 0.6
OC1NC(=C=C(F)CCl)N1 >> F.OC1N=C(C#CCCl)N1  35.2 ± 0.7  +10.2 ± 0.7
OC1NC(=C=C(F)CCl)N1 >> [NH-]C(=C=C(F)CCl)/[NH+]=C/O  36.8 ± 0.8  +19.4 ± 0.7
OC1NC(=C=C(F)CCl)N1 >> NC(=C=C(F)CCl)NC=O  39.8 ± 0.7  -26.2 ± 0.7
OC1NC(=C=C(F)CCl)N1 >> N=C(/C=C(/F)CCl)NC=O  46.9 ± 0.7  -47.2 ± 0.7
BrC=C1CCC1.CCC(=S)CC >> C/C=C(/CC)SC1(CBr)CCC1  27.3 ± 0.8  -23.2 ± 0.8
BrC=C1CCC1.CCC(=S)CC >> CCC(=S)[C@H](C)[C@H](Br)C1CCC1  70.4 ± 0.8  -25.9 ± 0.8
C=C(Br)C1=NC1.NC(F)C1=CN1 >> C=C(Br)[C@]1([C@@H]2N/C2=C(/N)F)CN1  24.7 ± 0.8  -59.9 ± 0.8
C=C(Br)C1=NC1.NC(F)C1=CN1 >> C=C(Br)[C@]1(N[C@H](F)C2=CN2)CN1  39.6 ± 0.8  -22.5 ± 0.8
CC/C(CCl)=C(/N)F >> C=C(CC)C(=N)F.Cl  17.8 ± 0.6  +7.2 ± 0.6
CC/C(CCl)=C(/N)F >> CCC(=C=N)CCl.F  56.9 ± 0.6  +21.2 ± 0.6
CC/C(CCl)=C(/N)F >> CCC(CCl)C(=N)F  67.0 ± 0.6  -7.4 ± 0.6
CC/C(CCl)=C(/N)F >> CC/C(=C/Cl)C(=N)F.[H][H]  70.5 ± 0.6  +30.3 ± 0.6